Hydrogen shift, calculated barrier and reaction energy (electronic energies, gas phase; closed-shell steps only; from a machine-learned potential)

barrier, reaction energy in kcal/mol
C=C1NC(=S)OPN=C1C → C=C1NC([S-])OP=[N+]=C1C: 55.2 ± 2.1, 42.1 ± 2.2
FC1=C(Br)C=COC1 → FC1=C(Br)CC=[O+][CH-]1: 57.4 ± 0.6, 35.9 ± 0.6
ClC1CC2=C1SCO2 → Cl[C@H]1C[C@@H]2O[CH-][S+]=C12: 69.7 ± 0.6, 29.1 ± 0.6
ClC1CNCCN1 → Cl[C-]1C[NH2+]CCN1: 76.6 ± 0.5, 72.3 ± 0.5
C#CC(N)c1ccccc1 → C#C/C(N)=C1/C=CC=CC1: 87.0 ± 0.7, 21.2 ± 0.7
C=C(C)C(Br)c1ccccc1 → C=C(C)/C(Br)=C1/C=CC=CC1: 89.7 ± 0.8, 29.4 ± 0.8